ClC[SiH2]Cl with 8 partners: lowest computed barriers found (gas phase, electronic energies; reactants and products apart; ±0.5 kcal/mol)

| partner | products | barrier (kcal/mol) | reaction energy (kcal/mol) |
|---|---|---|---|
| methylborane | CBCl.[SiH3]CCl | 14 | -1 |
| hydrogen sulfide | S[SiH](Cl)CCl.[H][H] | 45 | -11 |
| vinyl alcohol | C=CO[SiH2]CCl.Cl | 20 | +3 |
| pyrrole | ClC[Si@H](Cl)[C@H]1C=CCN1 | 35 | -2 |
| isoprene | CC(C)=CC[SiH](Cl)CCl | 30 | -33 |
| ethanol | CCO[SiH](Cl)CCl.[H][H] | 28 | -22 |
| methanol | CO[SiH](Cl)CCl.[H][H] | 31 | -22 |
| hydrogen chloride | ClC[SiH](Cl)Cl.[H][H] | 38 | -20 |